Calculated reactions, lowest barriers found (gas phase, no zero-point energy; products apart; ±0.7 kcal/mol)

{
 "reactant": "N=C1CC(N)=C=CC1CO",
 "reactions_kcal_mol": [
  {
   "product": "N=C1C=CC(CO)C(=N)C1",
   "barrier": 31.4,
   "reaction_energy": -39.9,
   "type": "[1,3] hydrogen shift"
  },
  {
   "product": "C=O.N=C1C=CC=C(N)C1",
   "barrier": 37.2,
   "reaction_energy": -22.1,
   "type": "loss of formaldehyde"
  },
  {
   "product": "N=C1C=C(N)C=CC1CO",
   "barrier": 67.0,
   "reaction_energy": -44.0,
   "type": "[1,3] hydrogen shift"
  },
  {
   "product": "N=C1CC(N)=C2CC1CO2",
   "barrier": 67.3,
   "reaction_energy": -7.9
  },
  {
   "product": "N=C1C[C@@H](N)C2=C[C@@H]1CO2",
   "barrier": 79.0,
   "reaction_energy": 4.8
  }
 ]
}